Calculated reaction path (electronic energies, gas phase; machine-learned potential, ±0.5 kcal/mol)

C=C(S)C(C)[Si-]=[NH2+] → C[C@H]1[C@@]2(S)C[Si@@]12N

16
reactant, positions in Å
C 0.01 0.25 2.02
C -0.25 -0.26 0.60
C -0.24 0.81 -0.44
S -1.40 0.69 -1.77
C 0.71 1.75 -0.52
Si 1.23 -1.35 -0.02
N 0.49 -2.12 -1.34
H -0.06 -0.56 2.74
H 1.01 0.68 2.11
H -0.71 1.02 2.30
H -1.19 -0.82 0.57
H -2.46 0.34 -1.02
H 1.49 1.81 0.22
H 0.71 2.49 -1.31
H -0.43 -1.92 -1.70
H 1.02 -2.71 -1.96

16
transition state, 3 kcal/mol above the reactant
C -0.09 0.32 2.14
C -0.44 -0.18 0.75
C -0.31 0.74 -0.38
S -1.45 0.71 -1.71
C 0.94 1.31 -0.61
Si 1.15 -0.96 -0.16
N 0.48 -1.88 -1.45
H -0.08 -0.51 2.84
H 0.89 0.79 2.17
H -0.82 1.06 2.49
H -1.36 -0.76 0.73
H -2.44 0.13 -1.04
H 1.57 1.57 0.23
H 1.15 1.80 -1.55
H -0.40 -1.70 -1.90
H 1.13 -2.34 -2.08

16
product, 2 kcal/mol relative to the reactant
C -0.06 0.34 2.20
C -0.53 -0.13 0.83
C -0.39 0.71 -0.32
S -1.53 0.71 -1.65
C 0.95 1.15 -0.60
Si 1.09 -0.85 -0.20
N 0.50 -1.71 -1.58
H 0.06 -0.51 2.87
H 0.89 0.86 2.14
H -0.79 1.03 2.64
H -1.44 -0.72 0.86
H -2.40 -0.16 -1.12
H 1.49 1.66 0.18
H 1.15 1.54 -1.59
H -0.13 -1.34 -2.28
H 1.04 -2.48 -1.92

Bond lengths, start to saddle to product (Å; atoms in order): C3–Si6 2.65, 2.25, 2.14; C5–Si6 3.19, 2.33, 2.05